Isomers, calculated energies in kJ/mol (electronic energies, gas phase; best shapes found; from a machine-learned potential, ±3 kJ/mol)

| isomer | energy |
|---|---|
| CC(C)/C=C\C=C(\Cl)[SiH2]O | 0 |
| CC(C)[C@H]1C=C[C@]1(Cl)[SiH2]O | 36 |
| CC(C)[C@H]1[C@H]2C[C@]1(Cl)[SiH2]O2 | 54 |

| isomer | energy |
|---|---|
| C=CB(F)OC(C)(C)C(=C)C | 0 |
| C[C@H]1CC=CBO[C@]1(C)CF | 151 |
| C=C1CCCBOC1(C)CF | 173 |
| C=CBOC(C)(CF)C(=C)C | 233 |
| C[C@H]1CCC=BO[C@]1(C)CF | 300 |